[1,2] hydrogen shift, calculated reaction energy and barrier (gas phase, no zero-point energy; closed-shell steps only; from a machine-learned potential)

reaction energy, barrier in eV
C=C(CS)CC#CO | C=C(/C=C\[C]O)CS | 0.84 ± 0.02 | 2.77 ± 0.02
COC[C@@]1(N)NC=NN[C@H]1N | COC[C@@]1(N)N[C]NN[C@H]1N | 1.17 ± 0.03 | 3.11 ± 0.03
CCC1(C)CC=CNN1C | CCC1(C)CC=C[N-][NH+]1C | 0.90 ± 0.03 | 2.26 ± 0.03
CCC1N=C(Br)CO1 | CCC1=[NH+][C-](Br)CO1 | 1.78 ± 0.02 | 3.23 ± 0.03
CCN(C)C1=CCON1 | CCN(C)C1=CC[OH+][N-]1 | 1.87 ± 0.03 | 2.44 ± 0.03
O=C1C=[NH+][C-]=C1Br | O=C1CN=C=C1Br | -0.10 ± 0.09 | 2.19 ± 0.09